Addition, calculated reaction energy and barrier (gas phase, electronic energies; relative to separate molecules; closed-shell steps only)

reaction energy, barrier in eV
- FC(F)(F)c1ccc[nH]1.c1cc[nH]c1 → FC(F)(F)C1(n2cccc2)CC=CN1: 0.19 ± 0.04, 2.92 ± 0.04
- C=COC.c1cc[nH]c1 → CO[C@H](C)[C@@H]1C=CN=C1: -0.21 ± 0.03, 1.89 ± 0.03
- C=[O+][O-].c1cc[nH]c1 → OOCn1cccc1: -2.24 ± 0.02, 0.08 ± 0.02
- CC(=O)c1ccc[nH]1.Cl → CC(=O)C1=CCC(Cl)N1: 0.28 ± 0.03, 1.53 ± 0.03
- C=P.CC#Cc1ccc[nH]1 → C=PC1(C#CC)C=CCN1: 0.32 ± 0.03, 1.76 ± 0.03
- Brc1ccc[nH]1.C=CC=C → C/C=C/CC1C=CN=C1Br: -0.45 ± 0.03, 2.19 ± 0.03
- C=CN(C)C.Sc1ccc[nH]1 → C[C@H]([C@H]1C=CNC1=S)N(C)C: -0.74 ± 0.03, 0.35 ± 0.03
- Br.COC(=O)c1ccc[nH]1 → COC(=O)[C@H]1C=C[C@H](Br)N1: 0.43 ± 0.03, 1.03 ± 0.03
- COc1ccc[nH]1.O=CO → COC1(OC=O)CC=CN1: 0.03 ± 0.03, 0.78 ± 0.03
- F.Oc1ccc[nH]1 → O[C@H]1C=C[C@H](F)N1: 0.17 ± 0.02, 2.08 ± 0.02